Loss of hydrogen: 6 computed examples (electronic energies, gas phase; products in contact; closed-shell steps only; ±0.012 eV)

barrier, reaction energy in eV
CC(=[OH+])CO → CC(=O)C=[OH+].[H][H]: 2.85, 2.28
COCC(C)=[OH+] → C=[O+]CC(=C)O.[H][H]: 2.99, 2.25
CC(C)CC=[OH+] → CC(C)CC#[O+].[H][H]: 3.65, 0.76
[OH+]=CCCCl → [H][H].[O+]#CCCCl: 3.75, 1.15
[OH+]=CCCl → [H][H].[O+]#CCCl: 3.91, 1.37
[OH+]=CCF → [H][H].[O+]#CCF: 4.02, 1.51